Calculated relative energies of isomers, kcal/mol (gas phase, electronic energies; best shapes found; ±0.7 kcal/mol)

CC[C@@H]1CCC(=S)[C@]1(C)SC < CC[C@@H]1CC=C(S)[C@]1(C)SC < C/C=C\CCC(=S)C(C)SC < C/C=C\CC/C(S)=C(\C)SC
0, 4, 19, 22

C/C=N/N < CCN=N < C=CNN
0, 5, 9

NCOC1C(=O)C(S)=C1C=O < NCO[C@@H]1C(=O)C(=S)[C@@H]1C=O < NCO[C@@]12S[C@@H](C1=O)[C@@H]2C=O
0, 9, 17

C=C1C=PCCC(=C)N1 < C=C=CP1C=C(N)CC1 ≈ C=C=CP1CCC(=N)C1 < C=C=CP(CC)CC#N < C=CC=P1=CC(=N)CC1 < C#C/C=P/CC(=N)CC
0, 3, 3, 4, 18, 24